Computed reactions and their energies (electronic energies, gas phase; reactants and products apart; from a machine-learned potential, ±3 kJ/mol)

reactant: CCN(C)C/C([OH:1])=[N:2]\C
product: CCN(C)CC(=[O:1])[NH:2]C
bonds: broken O1–H3; formed N2–H3
reaction energy: -71 kJ/mol

reactant: C[CH2:1][N:2](C)[CH2:3]/C(O)=[N:4]\C
product: C/[CH:1]=[N:2]/C.C[NH:4]C(O)=[CH2:3]
bonds: broken C1–H5, N2–C3; formed N4–H5
reaction energy: 76 kJ/mol

reactant: CCN(C)[CH2:1]/[C:2](=N\C)[OH:3]
product: CCN(C)[CH3:1].CN=[C:2]=[O:3]
bonds: broken C1–C2, O3–H4; formed C1–H4
reaction energy: 17 kJ/mol

reactant: CCN(C)[CH2:1]/[C:2](=N\C)[OH:3]
product: CCN(C)[CH:1]=[C:2]=NC.[OH2:3]
bonds: broken C1–H4, C2–O3; formed O3–H4
reaction energy: 139 kJ/mol

reactant: CCN(C)[CH2:1]/C(O)=[N:2]\C
product: CCN(C)/[CH:1]=C(\O)[NH:2]C
bonds: broken C1–H3; formed N2–H3
reaction energy: 18 kJ/mol

reactant: CN(C/[C:2](O)=[N:3]\C)[CH2:1]C
product: CN1C[C@@:2](O)([NH:3]C)[C@@H:1]1C
bonds: broken C1–H4; formed C1–C2, N3–H4
reaction energy: 45 kJ/mol

reactant: CO[C@@H]1[C@@](C)([PH:3]S)[C:2]1=[CH2:1]
product: CO[C@@H]1[C@]2(C)[C@@:2]1([CH3:1])[P:3]2S
bonds: broken P3–H4; formed C1–H4, C2–P3
reaction energy: -43 kJ/mol

reactant: N[PH:1][CH:2]1CC[NH:3]1
product: N/[P:1]=[CH:2]/CC[NH2:3]
bonds: broken P1–H4, C2–N3; formed N3–H4
reaction energy: -50 kJ/mol

reactant: N[PH:1][CH:2]1CC[NH:3]1
product: N/[P:1]=[CH:2]\CC[NH2:3]
bonds: broken P1–H4, C2–N3; formed N3–H4
reaction energy: -66 kJ/mol

reactant: NP[CH:1]1[CH2:2][CH2:3][NH:4]1
product: NP[CH:1]=[CH2:2].[CH2:3]=[NH:4]
bonds: broken C1–N4, C2–C3
reaction energy: 63 kJ/mol

reactant: C[SiH2]N(C)C(=C=[CH:1][F:2])[CH2:3]N
product: C[SiH2]N(C)/C(C#[CH:1])=[CH:3]/N.[FH:2]
bonds: broken C1–F2, C3–H4; formed F2–H4
reaction energy: 33 kJ/mol

reactant: C[SiH2]N(C)[C:1](=C=[CH:2]F)[CH2:3][NH2:4]
product: C[SiH2]N(C)[C:1]#C[CH2:2]F.[CH2:3]=[NH:4]
bonds: broken C1–C3, N4–H5; formed C2–H5
reaction energy: 116 kJ/mol

reactant: C[SiH2]N(C)C(C[NH2:3])=[C:1]=[CH:2]F
product: C[SiH2]N(C)C1=[CH:1][CH:2](F)[NH:3]C1
bonds: broken N3–H4; formed C1–H4, C2–N3
reaction energy: -143 kJ/mol

reactant: ClCCC(=[CH2:3])[NH2:4].F[N:2]=[CH2:1]
product: F[NH:2][CH2:1][CH2:3]C(CCCl)=[NH:4]
bonds: broken N4–H5; formed C1–C3, N2–H5
reaction energy: -74 kJ/mol

reactant: F[N:2]=[CH2:1].NC(=[CH2:3])[CH2:4]CCl
product: N/C([CH2:3][CH2:1][NH:2]F)=[CH:4]\CCl
bonds: broken C4–H5; formed C1–C3, N2–H5
reaction energy: -75 kJ/mol

reactant: N[C:5](CCCl)=[CH2:4].[CH2:1]=[N:2][F:3]
product: N[CH:5](CCCl)[CH2:4][F:3].[CH:1]#[N:2]
bonds: broken C1–H6, N2–F3; formed F3–C4, H6–C5
reaction energy: -200 kJ/mol

reactant: C=C(CCCl)[NH2:3].F[N:2]=[CH2:1]
product: C=C(CCCl)[NH:3][CH2:1][NH:2]F
bonds: broken N3–H4; formed C1–N3, N2–H4
reaction energy: -35 kJ/mol

reactant: C[CH:1](C)[SiH2]N.F[C@@H]1[C@@H:2](F)[C:3]1=S
product: C[C:1](C)([SiH2]N)[C:3](=S)C(F)[CH2:2]F
bonds: broken C1–H4, C2–C3; formed C1–C3, H4–C2
reaction energy: -234 kJ/mol